Reactions found by calculation (electronic energies, gas phase; products apart, ions in contact; closed-shell steps only)

CCO[CH:3]([CH2:2]C(N=C=O)=[CH2:1])[CH3:4] → CCO[CH:3]=[CH2:4].O=C=NC([CH3:1])=[CH2:2] (fragmentation): broken C2–C3, C4–H5; formed C1–H5; Ea = 63 ± 1 kcal/mol, ΔE 22 ± 1 kcal/mol

CCOC(C)[CH2:2]C(N=[C:3]=O)=[CH2:1] → CCO[C@H](C)[C@H:2]1/C(=N\[CH:3]=O)[CH2:1]1 (rearrangement): broken C2–H4; formed C1–C2, C3–H4; Ea = 78 ± 1 kcal/mol, ΔE 38 ± 1 kcal/mol

CCOC(CC(N=[C:3]=O)=[CH2:1])[CH3:2] → CCOC1C/C(=N/[CH:3]=O)[CH2:1][CH2:2]1 (rearrangement): broken C2–H4; formed C1–C2, C3–H4; Ea = 90 ± 1 kcal/mol, ΔE 1 ± 1 kcal/mol

C[CH:3]([CH2:2]C(N=C=O)=[CH2:1])[O:4][CH2:5]C → C[CH2:5][CH2:1]C(N=C=O)=[CH2:2].C[CH:3]=[O:4] (loss of acetaldehyde): broken C2–C3, O4–C5; formed C1–C5; Ea = 99 ± 1 kcal/mol, ΔE 6 ± 1 kcal/mol

C/C(O)=C/[PH:1][NH:2][O:3]C(C)C → C/C(O)=C/[PH:1](=[NH:2])[O:3]C(C)C ([1,2] shift of a group): broken N2–O3; formed P1–O3; Ea = 39 ± 2 kcal/mol, ΔE -59 ± 1 kcal/mol

C/C(O)=C/P[NH:1][O:2]C(C)C → C/C(O)=C/[PH]#[NH+:1].CC(C)[O-:2] (dissociation): broken N1–O2; Ea = 56 ± 2 kcal/mol, ΔE 52 ± 2 kcal/mol

C/C(O)=C/PN[O:1][CH:2](C)[CH3:3] → C/C(O)=C/PN[OH:1].C[CH:2]=[CH2:3] (loss of propene): broken O1–C2, C3–H4; formed O1–H4; Ea = 72 ± 1 kcal/mol, ΔE 27 ± 1 kcal/mol